Isomers by computed energy, kcal/mol (electronic energies, gas phase; best shapes found; from a machine-learned potential)

| isomer | energy |
|---|---|
| C=C1SN=CN1CC | 0.0 |
| C=C1SN[C]N1CC | 28.4 ± 0.6 |
| C=C1[N-]C(CC)N=[S+]1 | 45.8 ± 2.1 |

---

| isomer | energy |
|---|---|
| C=CC(=C)/C(CF)=N\Cl | 0.0 |
| FCC1=N[C@]12CC[C@H]2Cl | 4.7 ± 0.6 |
| FC/C(=N/Cl)C1=CCC1 | 5.9 ± 0.6 |
| F/C=C(/NCl)C1=CCC1 | 16.3 ± 0.6 |
| FC/C(NCl)=C1/C=CC1 | 16.5 ± 0.6 |
| FC/C(NCl)=C1\C=CC1 | 16.6 ± 0.6 |
| FC/C(NCl)=C1/[C@@H]2C[C@H]12 | 40.0 ± 0.6 |

---

| isomer | energy |
|---|---|
| CC1=PCN1 | 0.0 |
| C=C1NCP1 | 7.9 ± 0.3 |
| C=C1[NH2+]C[P-]1 | 38.9 ± 0.4 |
| C=[NH+]C(=C)[PH-] | 42.7 ± 0.4 |
| C=[PH+]C(=C)[NH-] | 55.5 ± 2.0 |

---

| isomer | energy |
|---|---|
| [SiH3]CC1=CCCC1 | 0.0 |
| [SiH3]C=C1CCCC1 | 1.5 ± 0.5 |
| [SiH3][C@H]1[C@@H]2CCC[C@H]12 | 10.5 ± 0.5 |
| [SiH2]=CC1CCCC1 | 23.8 ± 0.5 |

---

| isomer | energy |
|---|---|
| C=CC(Cl)CCl | 0.0 |
| C/C=C/C(Cl)Cl | 0.7 ± 0.4 |
| C=CCC(Cl)Cl | 2.0 ± 0.4 |
| ClC[C@H]1C[C@@H]1Cl | 7.3 ± 0.4 |
| ClC(Cl)C1CC1 | 7.4 ± 0.4 |
| ClC[C@H]1C[C@H]1Cl | 7.5 ± 0.4 |

---

| isomer | energy |
|---|---|
| CC(=S)SC(C)O | 0.0 |
| C[C@H]1SO[C@H](C)S1 | 13.0 ± 0.5 |
| C=C(S)SC(C)O | 14.1 ± 0.5 |
| C[C@H]1O[C@@](C)(S)S1 | 15.9 ± 0.5 |